Easiest reactions found, calculated (gas phase, no zero-point energy; products apart, ions in contact; from a machine-learned potential)

O=C1CC(=O)N(Cl)C(=O)N1
* O=C1CC(O)=NC(=O)N1Cl, Ea = 196 ± 3 kJ/mol; reaction energy 53 ± 3 kJ/mol
* O=C1CC(=O)N(Cl)C(O)=N1, Ea = 206 ± 3 kJ/mol; reaction energy 78 ± 3 kJ/mol
* O=c1cc(O)[nH]c(=O)n1Cl, Ea = 272 ± 3 kJ/mol; reaction energy 35 ± 3 kJ/mol
* O=c1cc(O)n(Cl)c(=O)[nH]1, Ea = 272 ± 3 kJ/mol; reaction energy 44 ± 3 kJ/mol
* O=C1CC(=O)O/C(=N\Cl)N1, Ea = 294 ± 3 kJ/mol; reaction energy 71 ± 3 kJ/mol
* NC(=O)N(Cl)C(=O)C=C=O, Ea = 308 ± 3 kJ/mol; reaction energy 105 ± 3 kJ/mol
* O=C=NC(=O)C/C(O)=N/Cl, Ea = 333 ± 3 kJ/mol; reaction energy 86 ± 3 kJ/mol
* CC(=O)N(Cl)C(=O)N=C=O, Ea = 471 ± 3 kJ/mol; reaction energy 78 ± 3 kJ/mol

---

C=NOC(Br)(C=O)C(=C)C
* C/C(CCN=O)=C(\Br)C=O, Ea = 157 ± 3 kJ/mol; reaction energy 12 ± 3 kJ/mol
* C/C(CCN=O)=C(/Br)C=O, Ea = 169 ± 3 kJ/mol; reaction energy 15 ± 3 kJ/mol
* C=C1CN(C)OC1(Br)C=O, Ea = 217 ± 3 kJ/mol; reaction energy -15 ± 3 kJ/mol
* C=C(C)/C(Br)=C/OCN=O, Ea = 221 ± 3 kJ/mol; reaction energy 95 ± 3 kJ/mol
* C=C(C)/C(Br)=C\OCN=O, Ea = 253 ± 9 kJ/mol; reaction energy 109 ± 3 kJ/mol
* C=C(C)C(Br)=C=O.CN=O, Ea = 310 ± 3 kJ/mol; reaction energy 120 ± 3 kJ/mol

---

C=C1CC=C[C@@H]1[C@H](O)Cl
* C=C1CC=CC1C=O.Cl, Ea = 137 ± 3 kJ/mol; reaction energy 48 ± 3 kJ/mol
* CC1=CC=CC1.O=CCl, Ea = 167 ± 3 kJ/mol; reaction energy 30 ± 3 kJ/mol
* C=C1C=CCC1.O=CCl, Ea = 199 ± 3 kJ/mol; reaction energy 40 ± 3 kJ/mol
* C=C1C[C@H]2C[C@@H]1[C@@H](Cl)O2, Ea = 323 ± 3 kJ/mol; reaction energy -11 ± 3 kJ/mol
* C=C1CC=CC1.O=CCl, Ea = 367 ± 3 kJ/mol; reaction energy 57 ± 3 kJ/mol

---

CC[CH-]C#N
* [CH2-]CCC#N, Ea = 200 ± 2 kJ/mol; reaction energy 110 ± 1 kJ/mol
* C=CC#N.[CH3-], Ea = 214 ± 2 kJ/mol; reaction energy 190 ± 2 kJ/mol
* C[CH-]CC#N, Ea = 254 ± 2 kJ/mol; reaction energy 103 ± 2 kJ/mol
* [CH2-]CC=C=N, Ea = 277 ± 2 kJ/mol; reaction energy 250 ± 8 kJ/mol
* C#C[NH-].C=C, Ea = 283 ± 2 kJ/mol; reaction energy 197 ± 2 kJ/mol